Isomers by computed energy, kJ/mol (gas phase, electronic energies; best shapes found; machine-learned potential)

CC1=C(F)C(=S)CN[Si]1(C)N  0
C=C1C(F)=C(S)CN[Si]1(C)N  15 ± 3
C=N[Si](C)(N)/C(C)=C(/F)C=S  106 ± 3
C[C@]12C[Si@@]1(N)NCC(S)=C2F  124 ± 3
C[C@]12N[Si@@]1(C)NCC(=S)[C@@H]2F  159 ± 3
C[C@H]1C(F)=C2CN[Si@]1(C)NS2  177 ± 3

---

CC(=O)C(C)(F)NNC=O  0
CC(=O)C(C)(F)N/N=C\O  30 ± 3
C=C(O)C(C)(F)NNC=O  41 ± 3
CC(=O)C(C)(F)N/N=C/O  41 ± 3
C=C1O[C@H](O)NN[C@]1(C)F  80 ± 3

---

OC(Br)=C=CC[SiH3]  0
[SiH3]CC1O/C1=C/Br  21 ± 2
OC(C#CBr)C[SiH3]  30 ± 2
O/C(=C\[C]Br)C[SiH3]  63 ± 2

---

N#Cc1o[s+]cc1[S-]  0
N#CC1=C(C=S=O)S1  85 ± 9
N#CC12OSC=C1S2  109 ± 9